Lowest calculated barriers found (gas phase, no zero-point energy; ±0.6 kcal/mol)

Reactant: O=C/C(S)=C1\NC1=O
Product: O=C1N=C1/C(S)=C\O
Barrier: 9.4 kcal/mol
Reaction energy: -6.1 kcal/mol

Reactant: O=C/C(S)=C1\NC1=O
Product: O=CC(=S)C1=C(O)N1
Barrier: 41.5 kcal/mol
Reaction energy: 26.4 kcal/mol